Easiest reactions found, calculated (gas phase, electronic energies; products apart; machine-learned potential, ±0.6 kcal/mol)

**O=C(O)CO[C@]12C[C@H]1C2**

| product | barrier (kcal/mol) | reaction energy (kcal/mol) | kind |
|---|---|---|---|
| C=CC(=C)OCC(=O)O | 39 | -34 |  |
| OC(O)=CO[C@]12C[C@H]1C2 | 77 | 30 | [1,3] hydrogen shift |
| CO[C@]12C[C@H]1C2.O=C=O | 80 | -6 | loss of carbon dioxide |
| O.O=C=CO[C@]12C[C@H]1C2 | 82 | 47 | loss of water |

* * *

**CC1=C(CC(C)F)CO1**

| product | barrier (kcal/mol) | reaction energy (kcal/mol) | kind |
|---|---|---|---|
| C=C(CC(C)F)C(C)=O | 29 | -26 | ring opening |
| C/C=C/C1=C(C)OC1.F | 60 | 12 | loss of hydrogen fluoride |
| C=C1COC1C.C=CF | 67 | 32 |  |
| C=C=C(CO)CC(C)F | 81 | 4 |  |

* * *

**CBC(=O)CC#CC**

| product | barrier (kcal/mol) | reaction energy (kcal/mol) | kind |
|---|---|---|---|
| CB/C(C)=C1/CC1=O | 38 | 12 |  |
| C=C=C1CC1(O)BC | 53 | 25 |  |
| CB1C(=O)CC=C1C | 53 | -40 |  |
| CB/C(O)=C\C#CC | 60 | 0 | [1,3] hydrogen shift |
| C[BH-]1C23CC12C(C)=[O+]3 | 66 | 42 |  |